[4+2] cycloaddition: 5 computed examples (electronic energies, gas phase; relative to separate molecules; from a machine-learned potential)

(barrier; kcal/mol)
C#CC(=S)C=S.C=CCN=C>>C=NCC1CC=C=C(C=S)S1  15.5 ± 0.8
C=C1CC1=N.S=NCC#CS>>S=NCC1=C(S)CC2=C(C2)N1  25.4 ± 2.2
C=C=C=NO.C=CCC(Cl)Cl>>ON1C#CCCC1CC(Cl)Cl  32.8 ± 0.8
C=C1C=CC=N1.Cc1c(F)soc1=O>>C[C@@]12CC3=C[C@@H](C=N3)[C@]1(F)SOC2=O  44.3 ± 1.0
C=CCCSS.CC#CC(=O)F>>CC1=C=C(F)OC(CCSS)C1  37.1 ± 0.9